Computed reactions, easiest found (gas phase, electronic energies; machine-learned potential, ±0.8 kcal/mol)

Reactions of CC1C(C(C)(C)O)=C(Br)N1C
* C/C=C(\C(Br)=N\C)C(C)(C)O, activation energy 31.2 kcal/mol, energy change -17.8 kcal/mol
* C/C=C(/C(Br)=N\C)C(C)(C)O, activation energy 38.8 kcal/mol, energy change -10.3 kcal/mol
* C/C=C(\C(Br)=N/C)C(C)(C)O, activation energy 44.5 kcal/mol, energy change -13.8 kcal/mol